Easiest reactions found, calculated (electronic energies, gas phase; reactants and products apart; closed-shell steps only; from a machine-learned potential)

From CCCC(F)(Cl)/C=N\CC
  C/C=N/C=C(\F)CCC.Cl   barrier 209 ± 3 kJ/mol; ΔE +40 ± 3 kJ/mol  (loss of hydrogen chloride)
  C/C=N/C=C(/Cl)CCC.F   barrier 291 ± 3 kJ/mol; ΔE +12 ± 3 kJ/mol  (loss of hydrogen fluoride)
  C/C=N/C=C(/F)Cl.CCC   barrier 358 ± 3 kJ/mol; ΔE +85 ± 3 kJ/mol

* * *

From OC(O)C1=CC1.S=NCCS
  OC(O)C1(S/N=C\CS)CC1   barrier 20 ± 9 kJ/mol; ΔE -306 ± 9 kJ/mol  (addition)

* * *

From CCC(C)N=C=O
  C/C=C/C.N#CO   barrier 245 ± 2 kJ/mol; ΔE +180 ± 2 kJ/mol
  C=CCC.N#CO   barrier 247 ± 2 kJ/mol; ΔE +191 ± 2 kJ/mol
  C/C=C/C.N=C=O   barrier 284 ± 2 kJ/mol; ΔE +77 ± 2 kJ/mol  (loss of isocyanic acid)
  C=CCC.N=C=O   barrier 288 ± 2 kJ/mol; ΔE +87 ± 2 kJ/mol  (loss of isocyanic acid)
  C/C=N/C=O.C=C   barrier 305 ± 2 kJ/mol; ΔE +183 ± 2 kJ/mol  (loss of ethylene)
  CCC(C)OC#N   barrier 314 ± 2 kJ/mol; ΔE +97 ± 2 kJ/mol  ([1,3] shift of a group)
  CC1CCC(O)=N1   barrier 340 ± 2 kJ/mol; ΔE +2 ± 2 kJ/mol

* * *

From C=COC(N)O.NC#CC(O)O
  C=COC=O.N.N=C=CC(O)O   barrier 76 ± 4 kJ/mol; ΔE -45 ± 4 kJ/mol  (loss of ammonia)
  NC(=C=C(O)O)CCOC(N)O   barrier 118 ± 4 kJ/mol; ΔE -135 ± 4 kJ/mol  (addition)
  C=COC(O)N/C(N)=C/C(O)O   barrier 243 ± 4 kJ/mol; ΔE -185 ± 4 kJ/mol  (addition)
  NC#C[C@H](O)OCCO[C@@H](N)O   barrier 273 ± 4 kJ/mol; ΔE -50 ± 4 kJ/mol  (addition)

* * *

From CCC(CC)C(O)Cl
  CCC(C=O)CC.Cl   barrier 132 ± 2 kJ/mol; ΔE +45 ± 2 kJ/mol  (loss of hydrogen chloride)
  CCC(=CO)CC.Cl   barrier 183 ± 2 kJ/mol; ΔE +77 ± 2 kJ/mol  (loss of hydrogen chloride)
  CCC(=CCl)CC.O   barrier 331 ± 2 kJ/mol; ΔE +59 ± 2 kJ/mol  (loss of water)
  CCCCC.O=CCl   barrier 373 ± 2 kJ/mol; ΔE +52 ± 2 kJ/mol
  CCC(CC)C(=O)Cl.[H][H]   barrier 376 ± 2 kJ/mol; ΔE +69 ± 2 kJ/mol  (loss of hydrogen)

* * *

From CCS[C@H](C)[C@H](F)NO
  CCSC(C)/C=N\O.F   barrier 207 ± 3 kJ/mol; ΔE +23 ± 3 kJ/mol  (loss of hydrogen fluoride)
  CCSC(C)C(=N)F.O   barrier 279 ± 3 kJ/mol; ΔE -129 ± 3 kJ/mol  (loss of water)
  C=C.C[C@@H](S)[C@H](F)NO   barrier 324 ± 3 kJ/mol; ΔE +104 ± 3 kJ/mol  (loss of ethylene)
  C=CC(F)NO.CCS   barrier 329 ± 3 kJ/mol; ΔE +105 ± 3 kJ/mol

* * *

From N/C=C(/N)C#CON
  N=CC(N)=C=CON   barrier 140 ± 2 kJ/mol; ΔE -64 ± 2 kJ/mol  ([1,5] hydrogen shift)
  NCC(N)=C=C1NO1   barrier 252 ± 2 kJ/mol; ΔE +4 ± 2 kJ/mol

* * *

From CS/C(C)=C\F.O=[S+]N(C#CCl)S[O-]
  C=C(SC)C(F)/C(=C/Cl)N(S[O-])[S+]=O   barrier 133 ± 10 kJ/mol; ΔE -226 ± 9 kJ/mol  (addition)

* * *

From FC1(F)[C@H]2C[C@H]21
  C=CC=C(F)F   barrier 207 ± 2 kJ/mol; ΔE -99 ± 2 kJ/mol
  FC1=CCC1F   barrier 258 ± 2 kJ/mol; ΔE -49 ± 2 kJ/mol
  FC(F)=C1CC1   barrier 277 ± 2 kJ/mol; ΔE -10 ± 2 kJ/mol

* * *

From C=N/C(CC)=C(\N)CO
  C=NC(CC)C(=[NH2+])C[O-]   barrier 212 ± 3 kJ/mol; ΔE +174 ± 3 kJ/mol  ([1,4] hydrogen shift)
  C=N/C(=C/C)C(=C)N.O   barrier 313 ± 3 kJ/mol; ΔE +49 ± 3 kJ/mol  (loss of water)
  CCC(=N\C)/C(N)=C/O   barrier 366 ± 3 kJ/mol; ΔE -30 ± 3 kJ/mol  ([1,5] hydrogen shift)

* * *

From BC(C)/N=C\F.CCBO
  BC(C)/N=C\CC.OBF   barrier 174 ± 3 kJ/mol; ΔE -157 ± 3 kJ/mol

* * *

From C#CC(=O)OC(=C)F
  O=C=C=CCC(=O)F   barrier 113 ± 2 kJ/mol; ΔE -84 ± 2 kJ/mol  ([3,3] sigmatropic shift)
  C#CC(=O)CC(=O)F   barrier 191 ± 2 kJ/mol; ΔE -82 ± 2 kJ/mol  ([1,3] shift of a group)
  C=C(F)OC=C=C=O   barrier 250 ± 2 kJ/mol; ΔE +26 ± 2 kJ/mol  ([1,3] shift of a group)
  C=C(F)C1=COC1=O   barrier 306 ± 9 kJ/mol; ΔE -44 ± 2 kJ/mol
  C#COC(=O)C#C.F   barrier 350 ± 2 kJ/mol; ΔE +166 ± 2 kJ/mol  (loss of hydrogen fluoride)